Easiest reactions found, calculated (gas phase, electronic energies; products apart; from a machine-learned potential, ±0.7 kcal/mol)

Start: C=CC(C#N)OC/C=C/[SiH3]
- C/C=C\C#N.O=C/C=C/[SiH3]: energy change -5.5 kcal/mol; barrier 43.2 kcal/mol
- N#CC1(OC/C=C/[SiH3])CC1: energy change +3.8 kcal/mol; barrier 66.1 kcal/mol
- C=C=CC#N.OC/C=C/[SiH3]: energy change +24.0 kcal/mol; barrier 82.6 kcal/mol
- C=C=C[SiH3].C=CC(O)C#N: energy change +23.1 kcal/mol; barrier 83.9 kcal/mol
- C#C.N=C=COC/C=C/[SiH3]: energy change +68.5 kcal/mol; barrier 86.3 kcal/mol  (loss of acetylene)

Start: C#CC/C=C/COC(C=C)C(=O)O
- C#CCCC=C.C=CC(=O)C(=O)O: energy change +1.2 kcal/mol; barrier 39.6 kcal/mol